Calculated reactions (gas phase, no zero-point energy; relative to separate molecules; machine-learned potential)

CCB(/C=C/CN)SCO

| product | barrier (kcal/mol) |
|---|---|
| CCB/C=C/CN.OC=S | 47 ± 1 |
| C=O.CCB(S)/C=C/CN | 56 ± 1 |
| CCB(SCO)[C@H]1C[C@@H]1N | 56 ± 1 |
| CCB(CC1CN1)SCO | 64 ± 1 |

C/C(=C\F)CS.C=C(S)[SiH2]C

| product | barrier (kcal/mol) |
|---|---|
| C[SiH2]C(=S)C[C@H](F)[C@@H](C)CS | 27 ± 1 |
| C[SiH2]C(=S)CC(C)(CF)CS | 30 ± 1 |
| C=C(CS)[C@H](F)[C@](C)(S)[SiH2]C | 36 ± 1 |

C#C[C@H]1[C@@H]2C[C@H]12

| product | barrier (kcal/mol) |
|---|---|
| C#C/C=C\C=C | 39 ± 1 |
| C=C=CC1C=C1 | 65 ± 1 |
| C#C/C=C/C=C | 68 ± 2 |

CC(C)[C@H](C)O[C@H](N)S

| product | barrier (kcal/mol) |
|---|---|
| CC(C)C(C)O.NC=S | 34 ± 1 |
| CC(C)[C@H](C)O[C@H]([NH3+])[S-] | 35 ± 1 |
| CC(C)C(C)OC=N.S | 37 ± 1 |
| C=CC(C)C.NC(O)S | 69 ± 1 |